Easiest reactions found, calculated (electronic energies, gas phase; relative to separate molecules; products in contact)

Reactions of C1=C2CC2=CS1.CCC(=O)OBr
- BrC1[S+]=CC2=C1C2.CCC(=O)[O-]: Ea = 38.6 ± 2.2 kcal/mol, ΔE +34.5 ± 2.5 kcal/mol  (halogen transfer)
- C/C=C(\OBr)O[C@H]1SC=C2C[C@@H]21: Ea = 42.9 ± 0.9 kcal/mol, ΔE +11.0 ± 0.8 kcal/mol  (addition)
- CC[C@](O)(OBr)[C@H]1SC=C2C=C21: Ea = 58.1 ± 0.8 kcal/mol, ΔE +25.1 ± 0.9 kcal/mol  (addition)
- O=C(CCC1SCC2=C1C2)OBr: Ea = 67.3 ± 0.8 kcal/mol, ΔE -11.0 ± 0.8 kcal/mol  (addition)


Reactions of O=NC#C/C=C1\CN1
- N=C1C=C=C=NOC1: Ea = 34.0 ± 0.6 kcal/mol, ΔE -16.5 ± 0.6 kcal/mol  ([1,7] shift of a group)
- N=C1C=C(C#[N+][O-])C1: Ea = 37.7 ± 2.1 kcal/mol, ΔE -50.5 ± 0.6 kcal/mol  ([1,4] shift of a group)